[4+2] cycloaddition: 6 computed examples (electronic energies, gas phase; relative to separate molecules; closed-shell steps only; from a machine-learned potential)

barrier in kcal/mol
BC=C=CC=C.OC(CCl)N=S>>B/C=C1/C=CCSN1C(O)CCl  4.2 ± 0.8
C#C/N=C1/CO1.C#COPO>>OPOC1=CC2(CO2)N=C=C1  28.9 ± 0.8
C=C(F)/C=N/C.C=C1COC=N1>>C/N=C/[C@]1(F)CC2=N[C@H](C1)OC2  39.1 ± 0.9
C=C(F)/C=N/C.C=C1COC=N1>>CN1C=C(F)CCC12COC=N2  62.3 ± 2.2
FCCC#CS.O=C/C=C\CO>>OCC1C=COC(S)=C1CCF  23.6 ± 0.9
C=N/C(C)=C/S.CP1C=CON1>>CC1=NC[C@H]2[C@H](ONP2C)[C@H]1S  19.2 ± 0.8